Loss of ethylene, calculated (gas phase, no zero-point energy; products apart; closed-shell steps only)

barrier, reaction energy in kcal/mol
- C=C1[C@@H](Br)C[C@@]1(C)CC → C=C.CC1=C(C)C(Br)C1: 58.8 ± 0.6, 23.3 ± 0.6
- CC[C@@]1(O)N=C(O)[C@@H]1C → C=C.C[C@@H]1C(O)=N[C@@H]1O: 74.1 ± 0.7, 31.4 ± 0.6
- C#CCN(/C=C/C)CC → C#CC/N=C/CC.C=C: 56.1 ± 0.7, 19.1 ± 0.6
- C=CC(C)(O)CC → C/C=C(/C)O.C=C: 59.9 ± 0.3, 21.8 ± 0.3
- CCN=C=C(C)C(N)(O)CF → C=C.CC(=C=N)C(N)(O)CF: 81.0 ± 0.8, 22.8 ± 0.8
- CCC(C)(Cl)C#CCl → C=C.CC(Cl)=C=CCl: 58.0 ± 0.6, 22.4 ± 0.6